Easiest reactions found, calculated (electronic energies, gas phase; products in contact; machine-learned potential)

Start: COC(C)([O-])CS(C)(=O)=O
- C=S(=O)([O-])CC(C)(O)OC: ΔE = 8.2 ± 0.7 kcal/mol   barrier 9.6 ± 0.7 kcal/mol
- C=S(C)(=O)[O-].COC(C)=O: ΔE = 8.1 ± 0.7 kcal/mol   barrier 14.6 ± 0.7 kcal/mol
- COC1(C)CO1.CS(=O)[O-]: ΔE = 16.6 ± 0.7 kcal/mol   barrier 34.7 ± 0.7 kcal/mol
- COC(C)(O)C=S(C)(=O)[O-]: ΔE = 13.2 ± 0.7 kcal/mol   barrier 36.7 ± 0.7 kcal/mol
- [CH2-]C(O)(CS(C)(=O)=O)OC: ΔE = 39.7 ± 0.7 kcal/mol   barrier 50.1 ± 0.7 kcal/mol
- COC(C)(CS(=O)[O-])OC: ΔE = 1.4 ± 0.7 kcal/mol   barrier 64.6 ± 0.8 kcal/mol

---

Start: COC([O-])(CS)Cc1ccc(Cl)cc1
- CO.O=C(C[S-])Cc1ccc(Cl)cc1: ΔE = -14.3 ± 1.0 kcal/mol   barrier 6.8 ± 1.0 kcal/mol
- COC(=O)CS.[CH2-]c1ccc(Cl)cc1: ΔE = 17.6 ± 1.0 kcal/mol   barrier 23.2 ± 1.0 kcal/mol
- COC(O)([CH-]S)Cc1ccc(Cl)cc1: ΔE = 25.8 ± 1.0 kcal/mol   barrier 46.5 ± 1.0 kcal/mol

---

Start: COC(C)([O-])Cc1ccc(F)cc1
- COC(C)=O.[CH2-]c1ccc(F)cc1: ΔE = 13.6 ± 0.9 kcal/mol   barrier 17.6 ± 0.9 kcal/mol
- COC(C)(O)[CH-]c1ccc(F)cc1: ΔE = 16.1 ± 0.9 kcal/mol   barrier 43.7 ± 0.9 kcal/mol
- [CH2-]C(O)(Cc1ccc(F)cc1)OC: ΔE = 35.2 ± 0.9 kcal/mol   barrier 47.4 ± 0.9 kcal/mol
- COC(C)(O)Cc1c[c-]c(F)cc1: ΔE = 25.8 ± 0.9 kcal/mol   barrier 72.0 ± 1.0 kcal/mol
- [CH-]=C(F)/C=C\C1=COC(C)(OC)C1: ΔE = 70.1 ± 0.9 kcal/mol   barrier 82.8 ± 0.9 kcal/mol

---

Start: C#CCCC(C)([O-])OC
- C#CCCC(=C)[O-].CO: ΔE = -0.1 ± 0.4 kcal/mol   barrier 14.8 ± 0.4 kcal/mol
- [CH-]=C1CCC(C)(OC)O1: ΔE = 13.6 ± 0.4 kcal/mol   barrier 16.6 ± 0.4 kcal/mol
- [CH-]=C=CCC(C)(O)OC: ΔE = 14.2 ± 0.4 kcal/mol   barrier 17.6 ± 0.4 kcal/mol
- COC1(C)CC[C-]=CO1: ΔE = 13.5 ± 0.4 kcal/mol   barrier 21.5 ± 0.4 kcal/mol
- C#CC[CH-]C(C)(O)OC: ΔE = 34.5 ± 0.4 kcal/mol   barrier 47.9 ± 0.4 kcal/mol
- C#CCCC([CH2-])(O)OC: ΔE = 34.3 ± 0.4 kcal/mol   barrier 50.9 ± 0.4 kcal/mol
- COC1(C)CCO1.[C-]#C: ΔE = 47.5 ± 0.4 kcal/mol   barrier 61.2 ± 0.4 kcal/mol